Computed reactions, easiest found (electronic energies, gas phase; reactants and products apart; machine-learned potential)

reaction, reaction energy, barrier (eV)
C=CC(=C)OC.N#CCC=[N+]=[N-]>>C=C(OC)[C@H]1CN=N[C@H]1CC#N,-1.64 ± 0.04,0.52 ± 0.04
C=CC(=C)OC.N#CCC=[N+]=[N-]>>C=CC1(OC)CN1/N=C\CC#N,-0.19 ± 0.04,1.29 ± 0.09
C=CC(=C)OC.N#CCC=[N+]=[N-]>>C=C(OC)C1CN1/N=C\CC#N,-0.24 ± 0.04,1.44 ± 0.04
C=CC(=C)OC.N#CCC=[N+]=[N-]>>C=C(OC)C(C)[N-][N+]#CCC#N,0.18 ± 0.04,1.64 ± 0.04
C=CN(C)C.CS(=O)C=[N+]=[N-]>>CN(C)C1CC(S(C)=O)N=N1,-1.58 ± 0.03,0.79 ± 0.03
C=CN(C)C.CS(=O)C=[N+]=[N-]>>CN(C)C1CN1/N=C/S(C)=O,-0.04 ± 0.03,1.01 ± 0.03
N.[N-]=[N+]=CC(F)(F)F>>N#N.[NH3+][CH-]C(F)(F)F,-0.15 ± 0.02,1.22 ± 0.02
N.[N-]=[N+]=CC(F)(F)F>>N=NC(N)C(F)(F)F,-0.52 ± 0.02,2.07 ± 0.03
CSC=[N+]=[N-].N>>CSC(N)N=N,-0.45 ± 0.02,1.84 ± 0.02